Computed reactions, easiest found (gas phase, electronic energies; reactants and products apart; closed-shell steps only; from a machine-learned potential)

Reactions of O=C(O)CC1=CCC1.O=[O+][O-]
* O=C(O)C[C@]12CC[C@H]1OOO2, Ea = 2 ± 4 kJ/mol, energy change -282 ± 5 kJ/mol

* * *

Reactions of C=COC.CSC1=CCC1
* CO[C@H](C)[C@H]1CC=C1SC, Ea = 163 ± 3 kJ/mol, energy change -90 ± 3 kJ/mol
* CO[C@H](C)[C@@]1(SC)C=CC1, Ea = 180 ± 3 kJ/mol, energy change -67 ± 3 kJ/mol
* CO[C@H](C)[C@]1(SC)C=CC1, Ea = 184 ± 3 kJ/mol, energy change -71 ± 3 kJ/mol
* CO[C@H]1C[C@@H]2CC[C@@]21SC, Ea = 285 ± 3 kJ/mol, energy change -77 ± 3 kJ/mol
* CS[C@]1(CC=O)CC[C@H]1C, Ea = 337 ± 3 kJ/mol, energy change -184 ± 3 kJ/mol
* C=COC[C@H]1CC[C@@H]1SC, Ea = 373 ± 3 kJ/mol, energy change -107 ± 3 kJ/mol

* * *

Reactions of Clc1ccc(C2=CCC2)cc1.O=CO
* O=COC1(c2ccc(Cl)cc2)CCC1, Ea = 165 ± 4 kJ/mol, energy change -65 ± 4 kJ/mol
* O=COC1(C2=CCC2)C=CC(Cl)=CC1, Ea = 219 ± 4 kJ/mol, energy change 99 ± 4 kJ/mol

* * *

Reactions of C=C=C1CC1O.N#CC1C[SiH2]1
* C=C=C1C[C@H]1OC(=N)[C@H]1C[SiH2]1, Ea = 204 ± 3 kJ/mol, energy change -45 ± 3 kJ/mol
* C=C[C@]1([C@]2(C#N)C[SiH2]2)C[C@H]1O, Ea = 335 ± 4 kJ/mol, energy change -197 ± 3 kJ/mol

* * *

Reactions of Brc1ccccn1
* BrC1=NC=C=CC1, Ea = 480 ± 2 kJ/mol, energy change 315 ± 2 kJ/mol

* * *

Reactions of CSc1cccnc1CN
* C.N/C=C1\N=CC=CC1=S, Ea = 281 ± 3 kJ/mol, energy change 64 ± 3 kJ/mol
* CSC12C=CCN=C1CN2, Ea = 514 ± 3 kJ/mol, energy change 183 ± 3 kJ/mol